Computed activation energies (gas phase, no zero-point energy; closed-shell steps only)

COC/[O+]=C(\C)C/C=C\O

| product | barrier (kJ/mol) | kind |
|---|---|---|
| C/[O+]=C(\C)C/C=C\O.C=O | 267 ± 2 | loss of formaldehyde |

* * *

CC[C@@H]1CC(C)(C)[C@@]1(C)O

| product | barrier (kJ/mol) | kind |
|---|---|---|
| C=CCC.CC(C)=C(C)O | 283 ± 9 | retro-[2+2] cycloaddition |
| CCCCC(C)(C)C(C)=O | 309 ± 2 |  |
| C.CCC1CC(C)(C)C1=O | 381 ± 2 | loss of methane |

* * *

C/N=C1\[BH2-][SH+]CC1CO

| product | barrier (kJ/mol) | kind |
|---|---|---|
| C=O.CNC1=CC[SH+][BH2-]1 | 132 ± 3 | loss of formaldehyde |
| BSCC(/C=N/C)CO | 166 ± 3 |  |
| CNC1=C(CO)C[SH+][BH2-]1 | 234 ± 3 |  |
| C=CCO.C[N+]#C[BH2-]S | 282 ± 3 | retro-[3+2] cycloaddition |
| BOCC(/C=N/C)CS | 307 ± 3 |  |

* * *

C=C[C@@]1(O)CCO[C@@H]1[SiH3]

| product | barrier (kJ/mol) | kind |
|---|---|---|
| C/C=C(\O)CCOC=[SiH2] | 259 ± 3 |  |
| C[C@H]1[SiH2][C@H]2OCC[C@@]21O | 333 ± 3 |  |
| C=CC(=O)CCOC[SiH3] | 336 ± 3 |  |
| C=C=C1CCOC1[SiH3].O | 344 ± 3 | loss of water |
| C=CC(O)(C=C)C(O)[SiH3] | 347 ± 3 |  |
| C=CC(=O)C([SiH3])OCC | 348 ± 3 |  |
| O[C@]12CCO[C@@H]1[SiH2]CC2 | 411 ± 3 |  |

* * *

CNc1cn(C)c(=O)oc1=S

| product | barrier (kJ/mol) | kind |
|---|---|---|
| C/N=C1\[C@@H]2N(C)C(=O)O[C@]12S | 226 ± 3 |  |
| CN1C=C2N(C)C2(S)OC1=O | 295 ± 3 |  |
| C/N=C1/CN(C)C(=O)OC1=S | 305 ± 3 | [1,3] hydrogen shift |
| C=[N+]1CC(NC)=C([S-])OC1=O | 340 ± 9 | [1,3] hydrogen shift |

* * *

OC[Cl+]CCl

| product | barrier (kJ/mol) | kind |
|---|---|---|
| ClC[OH+]CCl | 96 ± 1 | [1,3] shift of a group |